Calculated reactions, lowest barriers found (gas phase, electronic energies; closed-shell steps only)

CBC/C(C)=C/C#CC

| product | barrier (kcal/mol) | reaction energy (kcal/mol) | kind |
|---|---|---|---|
| CC#C[C@H]1CBC[C@@H]1C | 66.3 ± 2.1 | -9.3 ± 0.6 |  |
| CC=C=CC1(C)CB1C | 76.0 ± 0.7 | +15.5 ± 0.6 |  |